Easiest reactions found, calculated (gas phase, electronic energies; products apart, ions in contact)

# CCB(CSN)O[SiH2]C
1. CCB(C=S)O[SiH2]C.N; activation energy 46.8 ± 0.6 kcal/mol   ΔE = +13.9 ± 0.6 kcal/mol  (loss of ammonia)
2. CCBO[SiH](C)CSN; activation energy 61.8 ± 0.7 kcal/mol   ΔE = +2.1 ± 0.6 kcal/mol
3. CCB(C)/[O+]=[SiH]/C.N[S-]; activation energy 81.0 ± 2.1 kcal/mol   ΔE = +51.8 ± 2.1 kcal/mol